Calculated relative energies of isomers, kcal/mol (electronic energies, gas phase; best shapes found)

C=C(CO)C(=S)N=O < C=C1COC1(S)N=O < C=C1COC12SN2O < C=C1COC1([S-])[NH+]=O < C=C(C[O-])C(=[SH+])N=O
0.0, 12.1 ± 2.1, 15.2 ± 2.1, 23.2 ± 2.1, 42.8 ± 2.1

---

ONC12[CH-][O+]=C1C2 < ON[C][C@@]12C[C@@H]1O2 < ONC1=C2CC1O2
0.0, 2.4 ± 0.5, 29.4 ± 0.5